Calculated relative energies of isomers, kcal/mol (electronic energies, gas phase; best shapes found; from a machine-learned potential)

| isomer | energy |
|---|---|
| C[C@]1(CO)CO[C@@](C)(F)O1 | 0.0 |
| C[C@H](C=O)CO[C@@](C)(O)F | 6.5 ± 0.7 |
| C/C(=C\O)COC(C)(O)F | 13.1 ± 0.7 |
| C[C@H]1[C@H](O)[C@H]1O[C@@](C)(O)F | 25.1 ± 0.7 |

| isomer | energy |
|---|---|
| N=CC1=C(Cl)SS1 | 0.0 |
| N=CC(=S)C(=S)Cl | 10.2 ± 0.5 |
| [S-]c1c[nH+]sc1Cl | 10.4 ± 0.5 |
| N=C1S/C1=C(/S)Cl | 21.0 ± 0.5 |
| N=C[C@@]12S[C@]1(Cl)S2 | 36.5 ± 0.5 |

| isomer | energy |
|---|---|
| C/C1=N/SN=C=CCC1 | 0.0 |
| C=C1CCC=C=NSN1 | 1.4 ± 0.7 |
| CC12CCC1=C=NSN2 | 16.3 ± 0.7 |
| C=C1CCC#CNSN1 | 16.5 ± 0.7 |
| C=C=C=NSNC(=C)C | 18.9 ± 0.7 |
| CC(=N)CCC#CN=S | 22.6 ± 2.1 |

| isomer | energy |
|---|---|
| C/C=C1\[C@H]2CNC[C@@H]1OC2 | 0.0 |
| C=NCC(C)C1=COCC1 | 11.5 ± 0.7 |
| C=NCC1OCC/C1=C\C | 12.2 ± 0.7 |
| C=C/C(=C\C)C(O)CN=C | 19.6 ± 0.7 |

| isomer | energy |
|---|---|
| C=C/C=C(\C#N)CC | 0.0 |
| C=C1C=C(CC)[C]N1 | 34.4 ± 0.6 |
| C=C=CC(=C=N)CC | 41.1 ± 0.6 |
| C=C=CC1(CC)C=N1 | 58.9 ± 0.6 |

| isomer | energy |
|---|---|
| F/C=N\N1CN=C(F)P1 | 0.0 |
| FC1(F)PN2CN1C=N2 | 4.5 ± 0.6 |
| [C-]#[N+]N1CNC(F)(F)P1 | 15.9 ± 0.6 |